Computed reactant, transition state and product (gas phase, electronic energies; ±0.6 kcal/mol)

C=C[Si@@H](CN)C[C@@H](C)F → C[C@@H](F)C[Si@H]1CCNC1

23
reactant, positions in Å
C -2.39 0.62 -0.95
C -1.57 -0.43 -0.96
Si 0.28 -0.26 -1.00
C 0.81 1.50 -0.63
N 0.40 2.41 -1.70
C 1.14 -1.48 0.16
C 0.49 -1.77 1.50
C 0.18 -0.55 2.33
F -0.70 -2.46 1.26
H -2.01 1.63 -0.99
H -3.47 0.50 -0.91
H -2.00 -1.43 -0.92
H 0.79 -0.57 -2.36
H 1.89 1.51 -0.43
H 0.33 1.83 0.30
H 0.78 3.34 -1.56
H 0.75 2.09 -2.59
H 2.16 -1.10 0.34
H 1.27 -2.43 -0.37
H 1.12 -2.46 2.07
H -0.27 -0.85 3.28
H 1.09 0.01 2.54
H -0.53 0.09 1.81

23
transition state, 53.4 kcal/mol above the reactant
C -1.64 0.82 -1.00
C -1.15 -0.44 -1.70
Si 0.55 -0.66 -1.12
C 0.74 1.27 -0.98
N -0.56 1.71 -1.55
C 1.07 -1.54 0.48
C 0.31 -1.35 1.78
C 0.49 -0.01 2.45
F -1.06 -1.53 1.54
H -1.64 0.86 0.09
H -2.60 1.17 -1.38
H -1.86 -1.21 -1.95
H 1.51 -1.22 -2.10
H 1.55 1.69 -1.58
H 0.84 1.64 0.04
H -0.72 2.71 -1.54
H -0.64 0.93 -2.47
H 2.13 -1.31 0.66
H 1.05 -2.60 0.22
H 0.59 -2.14 2.48
H -0.04 0.01 3.40
H 1.54 0.18 2.64
H 0.09 0.79 1.82

23
product, -11.3 kcal/mol relative to the reactant
C -1.49 1.24 -1.15
C -1.19 -0.23 -1.47
Si 0.65 -0.37 -1.08
C 0.86 1.48 -0.76
N -0.29 2.01 -1.50
C 1.15 -1.54 0.30
C 0.34 -1.62 1.58
C 0.26 -0.33 2.37
F -0.97 -2.00 1.25
H -1.74 1.33 -0.08
H -2.34 1.62 -1.72
H -1.81 -0.92 -0.90
H 1.45 -0.78 -2.25
H 1.79 1.89 -1.17
H 0.83 1.73 0.31
H -0.43 2.99 -1.33
H -1.35 -0.42 -2.54
H 2.19 -1.32 0.57
H 1.17 -2.54 -0.14
H 0.73 -2.42 2.21
H -0.27 -0.50 3.31
H 1.26 0.03 2.60
H -0.27 0.43 1.80

Bond lengths, start to saddle to product (Å; atoms in order): N5–H17 1.01, 1.21, 2.84; C1–N5 3.40, 1.50, 1.46; C2–H17 3.80, 1.65, 1.09


CC1=C=C(N)C(=N)CS1 → CC1=CC(=N)C(=N)CS1 ([1,3] hydrogen shift)

17
reactant, positions in Å
C 1.14 -2.53 -0.55
C 0.91 -1.09 -0.23
C 0.35 -0.18 -1.04
C -0.36 0.91 -0.72
N -0.52 2.06 -1.47
C -1.01 0.84 0.61
N -2.24 1.01 0.90
C -0.02 0.60 1.73
S 1.33 -0.59 1.41
H 2.18 -2.81 -0.38
H 0.53 -3.16 0.10
H 0.89 -2.73 -1.59
H -0.79 2.88 -0.96
H 0.15 2.21 -2.20
H -2.77 1.21 0.05
H 0.45 1.55 1.97
H -0.56 0.25 2.60

17
transition state, 30.4 kcal/mol above the reactant
C 1.59 -2.19 -0.79
C 0.79 -1.04 -0.26
C 0.22 -0.10 -1.05
C -0.65 0.89 -0.51
N -1.10 1.56 -1.53
C -1.01 1.04 0.92
N -2.13 1.43 1.38
C 0.09 0.61 1.84
S 0.66 -1.08 1.50
H 2.63 -2.12 -0.45
H 1.19 -3.14 -0.43
H 1.57 -2.18 -1.88
H -1.73 2.36 -1.47
H -0.39 0.80 -2.22
H -2.77 1.68 0.63
H 0.95 1.27 1.70
H -0.25 0.65 2.87

17
product, -38.2 kcal/mol relative to the reactant
C 1.56 -2.13 -0.82
C 0.74 -1.00 -0.27
C 0.19 -0.05 -1.05
C -0.73 0.99 -0.61
N -1.23 1.79 -1.48
C -1.05 1.05 0.86
N -2.16 1.41 1.35
C 0.07 0.65 1.77
S 0.56 -1.07 1.47
H 2.58 -2.07 -0.45
H 1.15 -3.09 -0.51
H 1.57 -2.09 -1.91
H -1.84 2.47 -1.02
H 0.38 -0.08 -2.12
H -2.83 1.63 0.61
H 0.94 1.28 1.61
H -0.25 0.72 2.81

Bond lengths, start to saddle to product (Å; atoms in order): N5–H14 1.01, 1.25, 2.55; C3–H14 2.66, 1.59, 1.08


ON=C=C(F)/N=C1/CC(Cl)S1 → O/N=C1/SC(Cl)C[C]N=C1F ([1,4] shift of a group)

15
reactant, positions in Å
O 2.22 0.12 2.91
N 0.93 -0.42 2.73
C 0.85 -1.19 1.75
C 0.58 -1.94 0.71
F 0.72 -3.27 0.80
N 0.22 -1.53 -0.55
C -0.28 -0.38 -0.73
C -0.73 0.27 -2.01
C -1.36 1.48 -1.31
Cl -0.78 3.06 -1.85
S -0.76 0.96 0.33
H 2.09 0.68 3.68
H 0.12 0.57 -2.63
H -1.41 -0.33 -2.60
H -2.45 1.52 -1.34

15
transition state, 35.6 kcal/mol above the reactant
O 1.14 -0.93 3.31
N 0.27 -0.05 2.62
C 0.24 -0.36 1.38
C 0.54 -1.47 0.57
F 0.47 -2.69 1.09
N 0.67 -1.35 -0.74
C 0.66 -0.11 -1.17
C -0.24 0.46 -2.23
C -1.08 1.22 -1.18
Cl -1.63 2.84 -1.56
S 0.27 1.10 0.11
H 1.12 -0.57 4.20
H 0.25 1.16 -2.90
H -0.80 -0.27 -2.80
H -1.92 0.63 -0.82

15
product, +15.7 kcal/mol relative to the reactant
O 0.80 -1.08 3.21
N 0.46 0.11 2.58
C 0.38 -0.04 1.30
C 0.39 -1.27 0.53
F -0.05 -2.40 1.07
N 0.61 -1.22 -0.73
C 0.94 -0.53 -1.71
C -0.08 0.46 -2.20
C -0.86 0.98 -0.99
Cl -1.80 2.42 -1.46
S 0.24 1.48 0.40
H 0.81 -0.83 4.13
H 0.43 1.28 -2.69
H -0.75 0.00 -2.92
H -1.57 0.25 -0.62

Bond lengths, start to saddle to product (Å; atoms in order): C7–S11 1.77, 1.80, 2.99; C3–S11 3.03, 1.93, 1.77